Isomers by computed energy, kcal/mol (gas phase, no zero-point energy; best shapes found; from a machine-learned potential)

C/C(=[NH+]\O)C(F)F < C/C(=N\[OH2+])C(F)F < CC(N=[OH+])C(F)F
0.0, 26.6 ± 0.5, 46.7 ± 0.5

N#Cc1ccc(C/C(=[NH+]/O)C(F)F)cc1 < N#Cc1ccc(C/C(=N/[OH2+])C(F)F)cc1 < N#CC1=CC2C(=CC1)C/C(=N/[OH2+])C2(F)F
0.0, 23.7 ± 1.1, 36.4 ± 1.1

C=C[C@H]1C(=O)[C@](C)(N)[C@@H]1O < C=C1C=C([O-])C(C)(CO)[NH2+]1 < C=C=CC(=O)C(C)(N)CO
0.0, 3.8 ± 0.7, 8.2 ± 0.7

O/[NH+]=C(\S)CBr < O/N=C(\[SH2+])CBr < [OH2+]/N=C(\S)CBr
0.0, 23.3 ± 0.4, 25.8 ± 0.4